Addition: 10 computed examples (electronic energies, gas phase; relative to separate molecules; closed-shell steps only)

barrier in eV
N=C/C(O)=C\N.S=c1[nH][nH]scno1 → N/C=C(/O)C(N)Sc1n[nH]scno1: 0.50 ± 0.04
N#COC1CO1.OC1=CNC1Br → N=C(O[C@@H]1CO1)[C@]1(O)C=N[C@@H]1Br: 0.84 ± 0.04
C/C(Cl)=N\N.NCC=S → CC(Cl)(N=N)SCCN: 0.90 ± 0.03
CCC(=S)N=S.CCNC(C)O → CC/C(S)=N/SCCNC(C)O: 0.93 ± 0.09
CC1CN=NS1.OCC1=CC1S → C[C@@H]1C=NN([C@H]2[C@H](S)[C@@H]2CO)S1: 1.18 ± 0.04
C=C(S)N=N.CC(C)(Br)C=N → C=C(N=N)SC(N)C(C)(C)Br: 1.21 ± 0.03
N=C/C(O)=C\N.S=c1[nH][nH]scno1 → N=CC(=O)[C@@H](N)[C@H]1NOC(=S)NNS1: 1.24 ± 0.04
FC1(F)ONP1.S=c1occs1 → FC1(F)ONP1C1CSC(=S)O1: 1.37 ± 0.04
C/C=C/NOC.CPC(=O)CF → CCC(NOC)P(C)C(=O)CF: 1.89 ± 0.04
C=C(O)C(C)N.CNCSS → C[C@@H](N)[C@](C)(O)N(C)CSS: 2.13 ± 0.03